Calculated relative energies of isomers, kJ/mol (gas phase, no zero-point energy; best shapes found; from a machine-learned potential)

CC[SiH]1C/C(=C(/C)O)N=C1N < CC[Si@H]1CC(C(C)=O)=N[C@H]1N < CC[Si@H]1C=C(C(C)=O)[N-][C@H]1[NH3+] < CC[Si-]1CC(C(C)=O)=[NH+]C1N
0, 15 ± 3, 184 ± 3, 199 ± 9